Computed reactions, easiest found (electronic energies, gas phase; reactants and products apart; closed-shell steps only)

From C/C(C=S)=N/S.COC(C)P

| product | reaction energy (kcal/mol) | barrier (kcal/mol) |
|---|---|---|
| CO[C@@H](C)P[C@@H](S)/C(C)=N\S | -26 ± 1 | 45 ± 1 |
| C/C(=N/S)[C@@H](S)CO[C@@H](C)P | -23 ± 1 | 45 ± 1 |

From C=C(/C=C/C)C(Cl)=C=O

| product | reaction energy (kcal/mol) | barrier (kcal/mol) |
|---|---|---|
| C/C=C/C1=C(Cl)C(=O)C1 | -12 ± 1 | 20 ± 1 |
| CC1C=C(C(Cl)=C=O)C1 | 8 ± 1 | 42 ± 1 |

From C=CC(C)(C)C(F)CC=O

| product | reaction energy (kcal/mol) | barrier (kcal/mol) |
|---|---|---|
| CC=C(C)C.O=C/C=C\F | 21 ± 1 | 58 ± 1 |
| C=CC(C)(C)C(F)/C=C\O | 7 ± 1 | 69 ± 1 |
| C=CF.CC(C)=CCC=O | 24 ± 1 | 72 ± 1 |
| C=CC(C)(C)C(=C)F.C=O | 29 ± 1 | 75 ± 1 |
| C[C@@H]1C[C@@]1(C)[C@@H](F)CC=O | 4 ± 1 | 83 ± 2 |

From CC1=CCCP1F

| product | reaction energy (kcal/mol) | barrier (kcal/mol) |
|---|---|---|
| CC1=CCC=P1.F | 34 ± 1 | 61 ± 1 |
| C/C(=P\F)C1CC1 | 28 ± 1 | 66 ± 2 |
| CC1=PCC=C1.F | 31 ± 1 | 67 ± 1 |
| C/C=C\C(C)=P\F | 20 ± 1 | 81 ± 1 |